Easiest reactions found, calculated (gas phase, no zero-point energy; relative to separate molecules; products apart, ions in contact; closed-shell steps only)

Reactant: C=CC(=N)OCCF
Product: C=CC(N)=O.C=CF
Barrier: 59.9 ± 0.6 kcal/mol
Reaction energy: 3.6 ± 0.6 kcal/mol

Reactant: C=CC(=N)OCCF
Product: CC=C=N.O=CCF
Barrier: 65.4 ± 0.6 kcal/mol
Reaction energy: 29.6 ± 0.6 kcal/mol

Reactant: C=CC(=N)OCCF
Product: C=CC#N.OCCF
Barrier: 66.1 ± 0.6 kcal/mol
Reaction energy: 11.9 ± 0.6 kcal/mol

Reactant: C=CC(=N)OCCF
Product: C=COC(=N)C=C.F
Barrier: 69.1 ± 0.6 kcal/mol
Reaction energy: 12.0 ± 0.6 kcal/mol

Reactant: C=CC(=N)OCCF
Product: N=C1OCCCC1F
Barrier: 93.7 ± 0.6 kcal/mol
Reaction energy: -14.8 ± 0.6 kcal/mol

Reactant: C=CC(=N)OCCF
Product: C[C@H]1C(=N)OC[C@H]1F
Barrier: 96.9 ± 0.7 kcal/mol
Reaction energy: -19.8 ± 0.6 kcal/mol

Reactant: C=CC(=N)OCCF
Product: C=C.N#COCCF
Barrier: 108.7 ± 0.6 kcal/mol
Reaction energy: 32.0 ± 0.6 kcal/mol

Reactant: CC1=N[C@H]1[C@@H](N)Cl
Product: CC1=NC1C=N.Cl
Barrier: 19.3 ± 0.5 kcal/mol
Reaction energy: 17.2 ± 0.5 kcal/mol

Reactant: CC1=N[C@H]1[C@@H](N)Cl
Product: CC1=N[C@@H](N)[C@H]1Cl
Barrier: 34.0 ± 2.1 kcal/mol
Reaction energy: -10.4 ± 0.5 kcal/mol

Reactant: CC1=N[C@H]1[C@@H](N)Cl
Product: CC(=N)/C(Cl)=C\N
Barrier: 63.5 ± 0.5 kcal/mol
Reaction energy: -25.2 ± 0.5 kcal/mol

Reactant: CC1=N[C@H]1[C@@H](N)Cl
Product: CC1C=N1.N=CCl
Barrier: 66.9 ± 0.5 kcal/mol
Reaction energy: 30.0 ± 0.5 kcal/mol

Reactant: CC/C=C(\F)Cl
Product: FC(Cl)C1CC1
Barrier: 82.8 ± 2.0 kcal/mol
Reaction energy: 3.7 ± 0.4 kcal/mol

Reactant: CC/C=C(\F)Cl
Product: CCC#CF.Cl
Barrier: 85.3 ± 0.4 kcal/mol
Reaction energy: 44.9 ± 0.4 kcal/mol

Reactant: CC/C=C(\F)Cl
Product: CC/C(F)=C/Cl
Barrier: 113.9 ± 0.4 kcal/mol
Reaction energy: -1.9 ± 0.4 kcal/mol

Reactant: C=N[Si@H](C)[C@@H](P)C(=O)Br
Product: C=[NH+][SiH](C)C(P)=C=O.[Br-]
Barrier: 35.0 ± 0.7 kcal/mol
Reaction energy: 4.5 ± 0.7 kcal/mol

Reactant: C=N[Si@H](C)[C@@H](P)C(=O)Br
Product: C[SiH]1NCOC(Br)=C1P
Barrier: 44.0 ± 0.7 kcal/mol
Reaction energy: -1.1 ± 0.6 kcal/mol

Reactant: C=N[Si@H](C)[C@@H](P)C(=O)Br
Product: Br.C=N[Si@]1(C)P[C@H]1C=O
Barrier: 56.5 ± 0.7 kcal/mol
Reaction energy: 17.8 ± 0.6 kcal/mol

Reactant: C=N[Si@H](C)[C@@H](P)C(=O)Br
Product: C=N[Si@H](C)[C@H](Br)C(=O)P
Barrier: 57.0 ± 0.6 kcal/mol
Reaction energy: 11.7 ± 0.6 kcal/mol

Reactant: C=N[Si@H](C)[C@@H](P)C(=O)Br
Product: C=N[Si@H](C)[C@H]1P[C@]1(O)Br
Barrier: 57.4 ± 0.7 kcal/mol
Reaction energy: 17.8 ± 0.6 kcal/mol

Reactant: C=N[Si@H](C)[C@@H](P)C(=O)Br
Product: C=N[SiH](C)/C(P)=C(\O)Br
Barrier: 64.8 ± 0.6 kcal/mol
Reaction energy: 12.0 ± 0.6 kcal/mol

Reactant: CN1CC=C1Cl.CNC=S
Product: CNCSC1(Cl)C=CN1C
Barrier: 46.8 ± 0.7 kcal/mol
Reaction energy: 0.4 ± 0.7 kcal/mol

Reactant: C=NC(C)(N)C=O
Product: C#N.C/C(N)=C/O
Barrier: 42.5 ± 0.5 kcal/mol
Reaction energy: 9.5 ± 0.5 kcal/mol

Reactant: C=NC(C)(N)C=O
Product: CC1=NCOC1N
Barrier: 49.5 ± 0.5 kcal/mol
Reaction energy: -13.0 ± 0.5 kcal/mol

Reactant: C=NC(C)(N)C=O
Product: CC1OCN=C1N
Barrier: 52.3 ± 0.5 kcal/mol
Reaction energy: -16.7 ± 0.5 kcal/mol

Reactant: C=NC(C)(N)C=O
Product: C=N[C@]1(C)N[C@H]1O
Barrier: 62.0 ± 0.5 kcal/mol
Reaction energy: 17.7 ± 0.5 kcal/mol